Calculated reaction energies (gas phase, electronic energies; products apart; machine-learned potential, ±3 kJ/mol)

**C=N[C@](C)(N)[C@@](C)(F)[SiH2]C**
→ CN1[Si@@H](C)[C@](C)(F)[C@@]1(C)N: energy change -85 kJ/mol
→ C=N.C[SiH2]C(C)(F)C(C)=N: energy change 67 kJ/mol
→ C/N=C(\C)N.C/[SiH]=C(\C)F: energy change 149 kJ/mol